Easiest reactions found, calculated (gas phase, no zero-point energy; products apart; machine-learned potential, ±0.02 eV)

{"reactant": "C=NC(C)(N)N=N", "reactions_ev": [{"product": "C/N=C(/C)N.N#N", "barrier": 0.43, "reaction_energy": -2.72, "type": "loss of nitrogen"}, {"product": "C/N=C(\\C)N.N#N", "barrier": 0.47, "reaction_energy": -2.66, "type": "loss of nitrogen"}, {"product": "C#N.C/C(N)=N/N", "barrier": 1.8, "reaction_energy": -0.46, "type": "loss of hydrogen cyanide"}]}